Calculated reactions, lowest barriers found (gas phase, no zero-point energy; reactants and products apart; closed-shell steps only)

Reactions of Cl[C@]12CO[C@H](S1)S2

| product | reaction energy (kcal/mol) | barrier (kcal/mol) |
|---|---|---|
| S=COCC(=S)Cl | -10 ± 1 | 21 ± 1 |

Reactions of C#C/C(=C/C)NC(C)CBr

| product | reaction energy (kcal/mol) | barrier (kcal/mol) |
|---|---|---|
| C#CC(=N)CC.C=CCBr | 21 ± 1 | 58 ± 1 |
| C#CC(=N)CC.C/C=C/Br | 21 ± 1 | 61 ± 1 |
| C=C1/C(=C/C)N1C(C)CBr | 17 ± 1 | 87 ± 2 |

Reactions of C=C1NC1NC.CCCP

| product | reaction energy (kcal/mol) | barrier (kcal/mol) |
|---|---|---|
| CCCP[C@@]1(C)N[C@@H]1NC | -35 ± 1 | 69 ± 1 |
| CCCPC[C@@H]1N[C@@H]1NC | -33 ± 1 | 83 ± 1 |

Reactions of CCC#CN(C)C[SiH3]

| product | reaction energy (kcal/mol) | barrier (kcal/mol) |
|---|---|---|
| CCC1[C]N(C)C[SiH2]1 | -12 ± 1 | 40 ± 1 |
| CC/C=[C-]/[N+](C)=C\[SiH3] | 20 ± 1 | 58 ± 1 |
| CC/C([SiH3])=C1/CN1C | -5 ± 1 | 63 ± 1 |

Reactions of CCC1C=NO1.FSN=C=CP=S

| product | reaction energy (kcal/mol) | barrier (kcal/mol) |
|---|---|---|
| CCC1=CN(/C(CP=S)=N\SF)O1 | -21 ± 1 | 27 ± 1 |

Reactions of C=CC(=C)CCSN

| product | reaction energy (kcal/mol) | barrier (kcal/mol) |
|---|---|---|
| C=C1CCNSCC1 | -9 ± 1 | 57 ± 1 |
| C=CC(=C)CC=S.N | 10 ± 1 | 60 ± 1 |
| C=CC1CCSNC1 | -11 ± 1 | 62 ± 1 |
| C=CC(=C)C=C.NS | 25 ± 1 | 62 ± 1 |